Easiest reactions found, calculated (electronic energies, gas phase; reactants and products apart; closed-shell steps only)

reaction, barrier, reaction energy (kcal/mol)
CCCCC=C(O)O -> CCCCC=C=O.O | 47.3 ± 0.3 | +11.7 ± 0.3
CCCCC=C(O)O -> CCCCCC(=O)O | 48.7 ± 0.3 | -26.5 ± 0.3
CCCCC=C(O)O -> C=CC(=O)O.CCC | 60.5 ± 0.4 | -2.9 ± 0.3
CCCCC=C(O)O -> CCCCC#CO.O | 90.7 ± 0.3 | +41.1 ± 0.3
C=NCSN.OC(S)C#CP -> NSCNCC(=C=P)C(O)S | 17.7 ± 0.8 | -28.2 ± 0.8
C=NCSN.OC(S)C#CP -> C=NC/C(P)=C(/SN)C(O)S | 44.6 ± 2.2 | -37.5 ± 0.8
C=CC(P)CC.O=C1N=NN(F)C(=S)C1=O -> C=CC(CC)P[NH+]1N=C([O-])C(=O)C(=S)N1F | 26.0 ± 2.3 | -2.2 ± 1.1
NC1CONCC1=C=O -> N=CCONCC#CO | 53.7 ± 0.6 | +46.5 ± 0.6
NC1CONCC1=C=O -> N=CC(=C=O)C(N)CO | 56.4 ± 2.1 | -35.8 ± 0.6
NC1CONCC1=C=O -> NC1C[NH+]([O-])CC1=C=O | 57.7 ± 2.1 | +13.1 ± 0.6
NC1CONCC1=C=O -> O=C1N[C@H]2CONC[C@H]12 | 70.6 ± 0.7 | +2.4 ± 0.6
C=C(C)SC(C)=C=C(C)O -> CC#CC(C)(O)CC(C)=S | 25.7 ± 0.7 | -2.7 ± 0.7
C=C(C)SC(C)=C=C(C)O -> C=C(C)S.CC#CC(C)=O | 41.5 ± 0.7 | +13.0 ± 0.7
BO.COC(=O)CN=C=O -> COC(=O)CN(BO)C=O | 13.6 ± 0.7 | -46.7 ± 0.7
BO.COC(=O)CN=C=O -> COC1CN(BO)C(=O)O1 | 30.6 ± 0.7 | -50.3 ± 0.7
BO.COC(=O)CN=C=O -> BOC(O)(CN=C=O)OC | 39.9 ± 0.7 | +4.2 ± 0.7
BO.COC(=O)CN=C=O -> C/[O+]=C1/CN=C(O)O[BH2-]O1 | 45.6 ± 0.7 | -3.5 ± 0.7